Calculated relative energies of isomers, kcal/mol (gas phase, no zero-point energy; best shapes found)

CC(=S)CC(C)N < C/C(S)=C\C(C)N < C[C@H]1N[C@@H]1[C@H](C)S
0.0, 4.4 ± 0.5, 14.6 ± 0.5

NC1SC=[PH](F)C(F)S1 < N[C@H]1S[C@@H](F)P[C@@H](F)S1 < N=CS[C@H](F)P[C@H](F)S < N[C@H](S)S[C@@H](F)/P=C/F < N[C@H](S)S[C@@H](F)/P=C\F
0.0, 2.9 ± 0.6, 11.7 ± 0.6, 18.5 ± 0.6, 19.2 ± 0.6

COCc1ccnc(OC(F)(F)F)n1 < FC(F)(F)OC1=NCC=C2COCN21 < FC(F)(F)O[C@H]1N=C[C@@H]2COCC2=N1 < CO/C=C1\C=CN=C(OC(F)(F)F)N1
0.0, 14.5 ± 1.0, 19.5 ± 1.0, 19.9 ± 1.0

C[C@H](O)[Si@H]1O[C@@H]1CBr < CC(O)[SiH2]C(=O)CBr < CC(O)[SiH2]/C(O)=C\Br < C[C@H]1O[C@](O)(CBr)[SiH2]1 < CC(O)/[SiH]=C(\O)CBr
0.0, 4.2 ± 0.6, 13.1 ± 0.6, 14.4 ± 0.6, 29.9 ± 0.6

FC1=C=NN=CC1S < FC=C=NN=C=CS < FC#C/N=N\C=C\S < FC#C/N=N\CC=S < FC1=C=N[N-]C1C=[SH+]
0.0, 6.2 ± 0.6, 17.2 ± 0.6, 23.4 ± 0.6, 36.2 ± 2.1

NC#CC(=O)C(N)(N)CO < N=C=C=C(O)C(N)(N)CO < N=C(CO)C(N)(O)C#CN < N=C=C[C@]1(O)N[C@]1(N)CO < NC#C[C@]1(O)N[C@]1(N)CO < NC#CC(=O)N[C-]([NH3+])CO
0.0, 2.6 ± 0.7, 7.2 ± 0.7, 9.5 ± 0.7, 21.2 ± 0.7, 40.7 ± 0.7